Computed reactions and their energies (gas phase, no zero-point energy; products apart, ions in contact; machine-learned potential)

Start: CCO/C(C)=N\CO
1. C=O.CCOC(C)=N; reaction energy 11.2 ± 0.6 kcal/mol
2. C=C.CC(=O)NCO; reaction energy -1.6 ± 0.6 kcal/mol
3. CC.CC(=O)/N=C\O; reaction energy -13.3 ± 0.6 kcal/mol
4. C/C(O)=N/CO.C=C; reaction energy 12.2 ± 0.6 kcal/mol
Start: N=NC(=S)/C(O)=C\S
1. N=N/C(S)=C(\O)C=S; reaction energy -4.1 ± 0.6 kcal/mol
2. N=[NH+]C(=S)/C(O)=C\[S-]; reaction energy -2.8 ± 2.1 kcal/mol
3. OC1=C([S-])N=[NH+]C1S; reaction energy -1.5 ± 2.1 kcal/mol
4. N#N.OC(=C=S)CS; reaction energy -38.7 ± 0.6 kcal/mol
Start: C/N=C1\ON(C)C1CO
1. C/N=C/CO.CN=C=O; reaction energy -38.6 ± 0.6 kcal/mol
2. C=NO/C(=C\CO)NC; reaction energy 1.9 ± 0.6 kcal/mol
3. C=C1/C(=N/C)ON1C.O; reaction energy 13.2 ± 0.6 kcal/mol
4. CNC1=C(CO)N(C)O1; reaction energy 18.1 ± 0.6 kcal/mol
Start: C=NC(Cl)(CN)OC
1. C=N/C(=C\N)OC.Cl; reaction energy 15.4 ± 0.6 kcal/mol
2. COC1(Cl)CNCN1; reaction energy -9.6 ± 0.6 kcal/mol
3. C/N=C(/Cl)CN.C=O; reaction energy 16.0 ± 0.6 kcal/mol
4. C=[NH+]/C(=C\N)OC.[Cl-]; reaction energy 4.9 ± 0.6 kcal/mol
5. C=NC(=O)CN.CCl; reaction energy 1.6 ± 0.6 kcal/mol
Start: COC(C)(O)N1CO1
1. COC(C)(O)NC=O; reaction energy -68.6 ± 0.6 kcal/mol
2. CC(=O)N1CO1.CO; reaction energy 10.4 ± 0.6 kcal/mol
3. C=C(OC)N1CO1.O; reaction energy 23.0 ± 0.6 kcal/mol
Start: C=C1CCSC(C)(F)C1=C
1. CC1(F)SCCC2=C1CC2; reaction energy 6.0 ± 0.7 kcal/mol
2. C=C(CC=S)/C(C)=C(\C)F; reaction energy 18.1 ± 0.7 kcal/mol
3. C=C(CC=S)/C(C)=C(/C)F; reaction energy 19.1 ± 0.7 kcal/mol
4. C=C1CCS[C@]2(F)C[C@]12C; reaction energy 12.9 ± 0.7 kcal/mol
5. C=C1[C@](C)(F)S[C@H]2C[C@@]12C; reaction energy 7.5 ± 0.7 kcal/mol